Calculated reactions and barriers (electronic energies, gas phase; products apart; from a machine-learned potential, ±0.6 kcal/mol)

reactant: C[SiH2:1][C@H:2](O)[C@H:3]1C=[N:4]1
product: C[SiH2:1]/[N:4]=C\[CH:3]=[CH:2]\O
bonds: broken Si1–C2, C3–N4; formed Si1–N4
barrier: 38.0 kcal/mol
reaction energy: -43.0 kcal/mol

reactant: C[SiH2][C@H](O)[C@@H:1]1N=[CH:2]1
product: C[SiH2]C(O)[CH2:1][N+]#[C-:2]
bonds: broken C1–C2, C2–H3; formed C1–H3
barrier: 42.9 kcal/mol
reaction energy: -21.2 kcal/mol

reactant: C[SiH2][C@H:1]([OH:2])[C@H:3]1C=[N:4]1
product: C1=[CH:3][NH:4]1.C[SiH2][CH:1]=[O:2]
bonds: broken C1–C3, O2–H5; formed N4–H5
barrier: 57.4 kcal/mol
reaction energy: +55.3 kcal/mol

reactant: C[SiH2][C@@H]([C@H]1[CH:2]=[N:3]1)[OH:1]
product: C[SiH2][C@H]1[C@H]2[C@@H:2]([O:1]1)[NH:3]2
bonds: broken O1–H4; formed O1–C2, N3–H4
barrier: 57.6 kcal/mol
reaction energy: +4.7 kcal/mol

reactant: C[SiH2:1][C@@H]([C@H]1C=N1)[OH:2]
product: C[Si@@H:1]1[C@@H]([C@H]2C=N2)[O:2]1.[H:3][H:4]
bonds: broken Si1–H3, O2–H4; formed Si1–O2, H3–H4
barrier: 64.0 kcal/mol
reaction energy: +21.1 kcal/mol

* * *

reactant: CC1=C[C@@H](O)[C@H](N)[N:1](C)[C@@H:2]1[OH:3]
product: C/C(=C/[C@@H](O)[C@H](N)[NH:1]C)[CH:2]=[O:3]
bonds: broken N1–C2, O3–H4; formed N1–H4
barrier: 41.0 kcal/mol
reaction energy: +10.3 kcal/mol

* * *

reactant: CN([C:2](C)(C)[S:1]C)[SH:3]
product: C[N+](=[C:2](C)C)[S-:3].C[SH:1]
bonds: broken S1–C2, S3–H4; formed S1–H4
barrier: 25.8 kcal/mol
reaction energy: +15.2 kcal/mol

reactant: CN(S)[C:2](C)([S:1]C)[CH3:3]
product: CN(S)[C:2](C)=[CH2:3].C[SH:1]
bonds: broken S1–C2, C3–H4; formed S1–H4
barrier: 52.0 kcal/mol
reaction energy: +19.9 kcal/mol

reactant: C[C:3](C)([S:2][CH3:1])[N:4](C)S
product: C[C:3](C)=[S:2].C[N:4](S)[CH3:1]
bonds: broken C1–S2, C3–N4; formed C1–N4
barrier: 70.1 kcal/mol
reaction energy: +21.3 kcal/mol

reactant: CS[C:1](C)([CH3:2])[N:3](C)S
product: CS[C:1](C)=[CH2:2].C[NH:3]S
bonds: broken C1–N3, C2–H4; formed N3–H4
barrier: 70.8 kcal/mol
reaction energy: +18.2 kcal/mol

* * *

reactant: C1=C2SC[N:2]([O:1]2)[CH2:3][O:4]1
product: C(C(SC[N:2]=[CH2:3])=[O:1])=[O:4]
bonds: broken O1–N2, C3–O4
barrier: 6.0 kcal/mol
reaction energy: -63.5 kcal/mol